Calculated reaction path (electronic energies, gas phase; ±0.7 kcal/mol)

CC1=C=CNC(=O)/C1=N\O → C#C/C(C)=C(/N=O)C(=N)O

Reactant (Å):
C -0.9 -2.0 0.8
C -0.0 -1.1 0.1
C 1.3 -1.1 0.0
C 2.1 -0.1 -0.3
N 1.6 1.2 -0.0
C 0.3 1.4 -0.3
O -0.2 2.5 -0.4
C -0.6 0.2 -0.4
N -1.9 0.2 -0.6
O -2.4 1.5 -0.9
H -1.5 -1.5 1.6
H -0.3 -2.8 1.3
H -1.6 -2.5 0.2
H 3.1 -0.1 -0.8
H 2.2 2.0 0.0
H -1.7 2.1 -0.7

Transition state (Å), 37.2 kcal/mol above it:
C -1.0 -2.1 0.5
C -0.1 -1.0 0.2
C 1.3 -1.3 0.1
C 2.2 -0.5 -0.1
N 1.6 1.3 -0.4
C 0.3 1.5 -0.3
O -0.3 2.6 -0.5
C -0.6 0.3 -0.0
N -2.0 0.4 0.0
O -2.5 1.5 -0.2
H -2.0 -1.8 0.8
H -0.6 -2.7 1.3
H -1.1 -2.8 -0.4
H 3.3 -0.3 -0.2
H 2.0 2.2 -0.6
H -1.2 2.5 -0.5

Product (Å), at 18.6 kcal/mol:
C -0.8 -2.0 0.5
C -0.0 -0.8 0.1
C 1.3 -1.0 -0.1
C 2.5 -1.4 -0.3
N 1.3 1.8 0.2
C 0.1 1.7 -0.2
O -0.5 2.7 -0.9
C -0.6 0.4 0.1
N -2.0 0.4 0.2
O -2.6 1.5 -0.0
H -1.8 -1.8 0.7
H -0.3 -2.5 1.3
H -0.7 -2.7 -0.4
H 3.5 -1.6 -0.5
H 1.7 2.7 -0.1
H -1.5 2.5 -0.8

Bond lengths, start to saddle to product (Å; atoms in order): C4–N5 1.40, 1.95, 3.41; O10–H16 0.99, 1.61, 1.77; O7–H16 1.66, 0.99, 0.97